Substituent effects on [R]c1ccccc1 ([1,5] hydrogen shift), calculated (gas phase, no zero-point energy; closed-shell steps only; lowest routes found)

R = ethyl: CCc1ccccc1 → CCC1=C=CC=CC1

barrier, reaction energy (eV)
- trifluoromethoxy  4.71 ± 0.03  +3.23 ± 0.03
- mercapto  4.66 ± 0.02  +3.17 ± 0.02
- dimethylamino  4.55 ± 0.03  +2.98 ± 0.03
- cyclopropyl  4.74 ± 0.02  +3.28 ± 0.02
- ethyl  4.69 ± 0.02  +3.29 ± 0.02
- hydroxy  4.81 ± 0.01  +3.11 ± 0.01